Addition: 25 computed examples (electronic energies, gas phase; relative to separate molecules; closed-shell steps only)

barrier, reaction energy in kJ/mol
N=CC#CCS.O=COC=O | N=CC(=C=CS)C(O)OC=O | 141 ± 3 | -72 ± 3
C=CC/C=C\Br.O=C1C/C1=C\O | CC(C/C=C\Br)O/C=C1\CC1=O | 195 ± 4 | -84 ± 4
C1=CCCC1.N=C1CCN1O | ON1CC/C1=N\C1CCCC1 | 320 ± 3 | -72 ± 3
C=CNC(C)=S.CN1CBCC1 | C=CNC(C)SB1CCN(C)C1 | 33 ± 4 | -143 ± 4
C=C=CCCC.FC1=CC1Cl | CCCC#CC[C@@H]1[C@@H](F)[C@@H]1Cl | 106 ± 3 | -211 ± 3
C=CN=N.NC(=S)CBr | N=NCCSC(=N)CBr | 135 ± 3 | -37 ± 3
CC(=C=O)SS.C[C@@H]1C(Cl)[C@H]1C | C[C@@H]1[C@H](Cl)[C@H]1CC(=O)[C@H](C)SS | 245 ± 4 | -112 ± 4
CC1=C[SiH]1O.N=C(F)C=O | C=C1[C@@H]([C@H](O)C(=N)F)[Si@@H]1O | 127 ± 3 | -45 ± 3
C#Cc1ccnn1Cl.C=NC#CPC | C=[N+]=C(C#[PH]C)C=C=C1C=C[N-]N1Cl | 128 ± 4 | 69 ± 9
C=NCCN.CC(C)([SiH3])S | CN(CCN)[SiH2]C(C)(C)S | 182 ± 3 | -165 ± 3
CC(=O)SC=N.ClC1CPCO1 | CC(=O)S[C@@H](N)P1CO[C@H](Cl)C1 | 285 ± 4 | -104 ± 4
COC(C)(O)F.OC#COC=S | C[C@@](O)(F)OC[C@H](S)OC#CO | 270 ± 4 | -67 ± 4
C/C=C\Cl.CCBOC=O | CCB(OC=O)C(C)CCl | 56 ± 3 | -129 ± 3
C/C=C(\C)CF.C=CNC1CC1 | C=C(CF)[C@@H](C)[C@@H](C)NC1CC1 | 173 ± 4 | -72 ± 4
C=C(N)C1=NC1.CCC(C)(O)F | CC[C@@](O)(F)CC[C@@H](N)C1=NC1 | 389 ± 4 | -65 ± 4
C=C(C)NC=N.N/N=C(/O)S | C=C(C)NCNC(O)(S)N=N | 202 ± 3 | 12 ± 3
COC(C)(O)F.OC#COC=S | CO[C@@](O)(F)C[C@@H](S)OC#CO | 309 ± 4 | -63 ± 4
C=CO/N=C/Cl.CN1CB(N)C1 | CN1CB(NCCO/N=C/Cl)C1 | 309 ± 4 | -71 ± 4
C=C(O)C(C)N.C=NCP(C)C | C[C@@H](N)[C@H](O)CC/N=C\P(C)C | 153 ± 4 | -88 ± 4
C=CN=N.NC(=S)CBr | CC(N=N)NC(=S)CBr | 290 ± 3 | -87 ± 3
C1=CCCC1.N=C1CCN1O | ON1CC=C1NC1CCCC1 | 173 ± 3 | -26 ± 3
C/N=C(\Br)SC.ClC1=CC12CS2 | C=N[C@@](Br)(SC)[C@]1(Cl)C[C@@]12CS2 | 112 ± 4 | -159 ± 4
C#Cc1ccnn1Cl.C=NC#CPC | C[PH]#CC#[N+]CC=C=C1C=C[N-]N1Cl | 93 ± 9 | 67 ± 9
CC/C=C(/Cl)Br.NS/C(N)=C/O | CCC[C@@](Cl)(Br)[C@H](O)C(=N)SN | 164 ± 4 | -138 ± 4
CSCC(=O)O.NCC1C=NC1 | CSCC(O)(O)N1C=C(CN)C1 | 190 ± 4 | 18 ± 4